Computed reactions and their energies (gas phase, electronic energies; products apart; closed-shell steps only; from a machine-learned potential, ±0.6 kcal/mol)

C=C(O)[Si](C)(N)NO

| product | reaction energy (kcal/mol) |
|---|---|
| C=C(O)[Si](C)(O)NN | -27 |
| CC(=O)[Si](C)(N)NO | -6 |
| C#C[Si](C)(N)NO.O | 22 |

C=C=C1CC(=O)OC1O

| product | reaction energy (kcal/mol) |
|---|---|
| CC#CCC(=O)OC=O | 5 |
| C=C=C(C=O)CC(=O)O | -2 |
| C=C1OC(=O)C/C1=C/O | -14 |
| C=C1OC(=O)C/C1=C\O | -13 |
| C=C=C(CC=O)C(=O)O | 1 |
| C#CC1=COC(=O)C1.O | 16 |
| C=C=C1C=C(O)OC1O | 18 |

O=C1SCOP(O)C12CC2

| product | reaction energy (kcal/mol) |
|---|---|
| O=C=C1CC1.O=POCS | 46 |
| O=POCSC(=O)C1CC1 | -1 |
| O=CC1(P(O)OC=S)CC1 | 14 |
| C=CC1=C(O)SCOP1O | 7 |
| O=CSC(=O)C1(PO)CC1 | 25 |